Calculated relative energies of isomers, kJ/mol (electronic energies, gas phase; best shapes found; machine-learned potential)

CC1CNC=C1COCO < C[C@H]1COCOC[C@H]1C=N < C=C1CNCC1COCO < C=C(C)/C(=C/N)COCO < C=C(C)CCOCOC=N ≈ C=C(C)C(C=N)COCO < C=C1C[C@H](N)[C@@H]1COCO
0, 8 ± 3, 19 ± 3, 23 ± 3, 41 ± 3, 41 ± 3, 65 ± 3

C=CC1C(C)=C(C#CC)P1C < CC(C)=C1C#CP(C)C=CC1 < C=PC(=C=C=C(C)C)/C=C/C < C=PC(=C=C=C(C)C)/C=C\C < C=CC1C(=C=C=C(C)C)P1C
0, 13 ± 3, 58 ± 3, 62 ± 3, 90 ± 3

C/C=C1/CC(C)(N)CO1 < CO[C@H]1CC(=N)C[C@@H]1C < C/C=C(/CC(C)=N)OC < C=C(N)C/C(=C/C)OC < C=C1CC(CC)(OC)N1 < C=C[C@]1(OC)C[C@]1(C)N
0, 8 ± 3, 63 ± 3, 78 ± 3, 104 ± 3, 135 ± 3

N=C(C=S)C=C=O < O=C1C=C=NCS1 < OC1=C=C=NCS1
0, 69 ± 2, 199 ± 2

C#C[C@@H]1P[C@@H]1C(C)C < C=C1[C@@H]2[C@H](C)[C@@H]2[C@H]1P < C=C1P[C@@H]1[C@@H]1C[C@@H]1C < C#CC(P)C(=C)CC < C#C[C@H](P)[C@@H]1C[C@@H]1C
0, 21 ± 2, 24 ± 2, 31 ± 2, 59 ± 2

O=COCOC/C=N/S < OC1OCOC/C1=N\S < OC1OCOC/C1=N/S < C1OC[C@H]2NSO[C@H]2O1 < O[C@H]1OCOC[C@H]1N=S < O[C@H]1OC[O+]=C[C@H]1N[S-]
0, 2 ± 9, 4 ± 9, 13 ± 9, 68 ± 9, 157 ± 9

CC(Cl)N=C=NC=O < ClCCc1ncon1 < CC(Cl)c1ncon1 < CC1(Cl)N/C1=N\C=O
0, 13 ± 2, 16 ± 2, 102 ± 2

CC#CC(=N)/N=C/C < CC#CC1=NC(C)N1 < C=C=C=C([NH-])/[NH+]=C/C
0, 43 ± 2, 204 ± 2

C/C(=C/O)NC(CO)OC=O < C/C(=C/O)NC1COOCO1 < C/C(=C/O)N/C=C/OOCO
0, 302 ± 3, 346 ± 3

N=CC1=CSCC1 < C/C=C(/C=N)C=S < C=CC(C=N)C=S
0, 77 ± 2, 117 ± 2